Computed reactions and their energies (electronic energies, gas phase; products apart; closed-shell steps only; from a machine-learned potential, ±0.4 kcal/mol)

CC[CH:1]=C=[C:2](C)[CH:3](O)[CH3:4] → CC[CH2:1]C#[C:2]C.O[CH:3]=[CH2:4] (fragmentation): broken C2-C3, C4-H5; formed C1-H5; reaction energy 23.1 kcal/mol

CCC=C=C(C)[CH:1]([CH3:2])[OH:3] → CCC=C=C(C)[CH:1]=[CH2:2].[OH2:3] (loss of water): broken C1-O3, C2-H4; formed O3-H4; reaction energy 11.9 kcal/mol

CCC=C=[C:1](C)[CH:2](C)[OH:3] → CCC=C=[CH:1]C.C[CH:2]=[O:3] (loss of acetaldehyde): broken C1-C2, O3-H4; formed C1-H4; reaction energy 15.8 kcal/mol